Easiest reactions found, calculated (electronic energies, gas phase; products apart)

reaction, barrier, reaction energy (kJ/mol)
CC1=NNC(C)(F)C1>>Cc1cc(C)[nH]n1.F,147 ± 2,-21 ± 2
CC1=NNC(C)(F)C1>>CC1=NN=C(C)C1.F,179 ± 2,54 ± 2
CC1=NNC(C)(F)C1>>CC1=CC(C)(F)[NH2+][N-]1,265 ± 2,161 ± 2
CC1=NNC(C)(F)C1>>CC1=[NH+][N-]C(C)(F)C1,284 ± 2,108 ± 2
CC1=NNC(C)(F)C1>>C=C(C)[N-]/[NH+]=C(/C)F,306 ± 3,209 ± 2
CC1=NNC(C)(F)C1>>C=C(F)C/C(C)=N\N,314 ± 2,108 ± 2
CC1=NNC(C)(F)C1>>C=C1CC(C)(F)NN1,323 ± 2,74 ± 2
N=COC1=CCOC1>>C#N.O=C1CCOC1,151 ± 2,-15 ± 2
N=COC1=CCOC1>>C=C(CC=O)OC=N,278 ± 9,-20 ± 2
N=COC1=CCOC1>>N=CO[C@H]1[C@@H]2CO[C@@H]21,353 ± 9,138 ± 2